Lowest calculated barriers found (electronic energies, gas phase; relative to separate molecules; products apart, ions in contact)

Reactions of BO.COP(=O)(OC)OCN

| product | barrier (kJ/mol) | reaction energy (kJ/mol) |
|---|---|---|
| CN.COP(=O)(OC)OBO | 68 ± 3 | -172 ± 3 |


Reactions of CC(CCCN)C(=O)N=[N+]=[N-]

| product | barrier (kJ/mol) | reaction energy (kJ/mol) |
|---|---|---|
| CC(CCCN)N=C=O.N#N | 114 ± 3 | -226 ± 3 |
| CC(CCCN)/N=N\N=C=O | 322 ± 3 | 65 ± 3 |
| C/C=C(/[O-])N=[N+]=NCCCN | 436 ± 9 | 305 ± 9 |


Reactions of NC(N)(Br)N1CO1

| product | barrier (kJ/mol) | reaction energy (kJ/mol) |
|---|---|---|
| NC1(N)OCN1Br | 40 ± 2 | -79 ± 2 |
| NC(N)=[N+]1CO1.[Br-] | 43 ± 2 | -44 ± 2 |


Reactions of C/C(C=O)=C(\C)CN(C)CF

| product | barrier (kJ/mol) | reaction energy (kJ/mol) |
|---|---|---|
| CC(=C/O)/C(C)=C\N(C)CF | 151 ± 3 | 22 ± 3 |
| C=C(C)C(C)C=O.C=NCF | 224 ± 3 | 73 ± 3 |
| C/N=C/F.C=C(C)C(C)C=O | 236 ± 3 | 53 ± 3 |
| C/N=C\F.C=C(C)C(C)C=O | 241 ± 3 | 50 ± 3 |
| C/C(=C\N(C)CF)C1(C)CO1 | 253 ± 3 | 78 ± 3 |
| C/N=C/C(C)=C(/C)C=O.CF | 384 ± 9 | 59 ± 3 |


Reactions of C=C=C(C)C(OC)C1C=C1

| product | barrier (kJ/mol) | reaction energy (kJ/mol) |
|---|---|---|
| C=C1C(=C)[C@H](OC)[C@H]2C[C@@H]12 | 110 ± 2 | -240 ± 2 |
| C#C/C(C)=C\C1C=C1.CO | 285 ± 2 | 58 ± 2 |


Reactions of CCOC(Br)CC

| product | barrier (kJ/mol) | reaction energy (kJ/mol) |
|---|---|---|
| Br.C/C=C/OCC | 153 ± 2 | 93 ± 2 |
| CCBr.CCC=O | 270 ± 2 | 37 ± 2 |
| C=C.CCC(O)Br | 283 ± 2 | 83 ± 2 |
| CCOC(C)CBr | 285 ± 2 | 16 ± 2 |
| Br.CCC1CCO1 | 299 ± 2 | 110 ± 2 |